Addition, calculated (gas phase, electronic energies; relative to separate molecules; closed-shell steps only; machine-learned potential, ±0.8 kcal/mol)

reaction energy, barrier in kcal/mol
CC=S.NNC1C=C1 | C=CS[C@@H]1C[C@@H]1NN | -45 | 15
C=NC(N)C=O.PC1=CCC=C1 | N[C@@H](C=O)NC[C@H]1CC=CC1=P | -23 | 20
CC(=S)P(F)F.O=C=C[SiH3] | CC(S[SiH2]C=C=O)P(F)F | -47 | 21
C=C=CC#CS.C=CSC(=C)S | C=C=CC(=C=S)CC(S)SC=C | -38 | 23
Cc1nnc[nH]c1=O.ON=C1SS1 | CC1(C2(N=O)SS2)NN=CNC1=O | -7 | 23
CC(F)=S.FC1=CCN=N1 | CC(F)(S)n1nccc1F | -36 | 24
C=COC1CO1.O=CC(=O)CF | C[C@@H](OC(=C=O)CF)O[C@H]1CO1 | -10 | 40
C=CC(=N)SF.O=C=NC(S)S | C[C@@H](S[C@H](S)N=C=O)C(=N)SF | -25 | 44
C[C@@]1(O)O[C@H]1Cl.O=C1N/C1=C\O | C[C@@]1(O[C@@H](O)[C@@H]2NC2=O)O[C@H]1Cl | -27 | 45
ClC1=NC1Cl.FC1=C(Br)CO1 | F[C@@H]1OC[C@@]1(Br)N1C(Cl)=C1Cl | +3 | 46
Cc1o[nH][nH]sc1F.O=C(O)CCF | C[C@@H]1ONNS[C@@]1(F)O/C(O)=C\CF | -5 | 50
CC(=N)NC=O.N#CC(=S)SN | CC(=N)/N=C\OC(=N)C(=S)SN | +5 | 51
C#CC(N)=C=N.C=C(C)PCC | C#CC(=C=N)NCC(C)PCC | -18 | 52
CN(C=O)NS.N#CC(=O)Cl | CN(C=O)N(S)C(=N)C(=O)Cl | -17 | 55
CC#CC(O)O.OC[C@@H]1N[C@H]1F | C/C(=C/C(O)O)OC[C@@H]1N[C@H]1F | -30 | 74